Calculated barriers for different R in [R]c1ccc[nH]1 ([1,5] hydrogen shift) (electronic energies, gas phase; lowest routes found; machine-learned potential, ±2 kJ/mol)

R = mercapto: Sc1ccc[nH]1 → SC1=NCC=C1

| R | barrier (kJ/mol) | reaction energy (kJ/mol) |
|---|---|---|
| ethyl | 201 | +49 |
| cyclobutyl | 204 | +52 |
| acetoxy | 201 | +39 |
| dimethylamino | 189 | +18 |
| tert-butyl | 201 | +50 |
| ethynyl | 211 | +70 |
| cyanomethyl | 203 | +54 |
| dihydroxyboryl | 229 | +74 |
| fluoro | 189 | +20 |
| methoxy | 199 | +10 |
| vinyl | 207 | +58 |
| trifluoromethyl | 208 | +68 |
| methoxycarbonyl | 224 | +90 |
| 2-hydroxyethyl | 211 | +44 |
| bromo | 201 | +46 |
| mercapto | 207 | +49 |
| propargyl | 207 | +54 |
| acetamido | 219 | +39 |
| chloro | 200 | +43 |
| isopropyl | 201 | +50 |
| silyl | 211 | +77 |
| hydroxymethyl | 209 | +48 |
| chloromethyl | 204 | +57 |
| methylsulfinyl | 216 | +67 |
| acetyl | 222 | +83 |
| methoxymethyl | 211 | +59 |
| dimethylphosphino | 209 | +65 |
| hydroxy | 185 | +7 |
| fluoromethyl | 205 | +59 |
| isopropenyl | 207 | +56 |
| trifluoromethoxy | 197 | +28 |
| 2-furyl | 205 | +59 |
| methylthio | 209 | +41 |
| methyl | 202 | +50 |
| carboxymethyl | 208 | +58 |
| carboxy | 227 | +92 |
| formyl | 222 | +86 |
| propynyl | 210 | +67 |
| cyano | 212 | +77 |
| oxiranyl | 207 | +57 |
| difluoromethyl | 214 | +61 |
| amino | 190 | +18 |
| allyl | 207 | +55 |
| aminomethyl | 210 | +56 |
| cyclopropyl | 202 | +47 |
| trimethylsilyl | 210 | +74 |